Calculated relative energies of isomers, eV (gas phase, no zero-point energy; best shapes found)

isomer,energy
C/C=C(/CCN(C)C)SC=O,0.00
C/C=C(/CCN(C)C)OC=S,0.45 ± 0.03
C=C/C(CCN(C)C)=[O+]\C[S-],2.88 ± 0.09

isomer,energy
C=C(Cl)N(C)C(C)=S,0.00
C=NS/C(C)=C(\C)Cl,0.48 ± 0.03
C=C(Cl)/C(C)=[N+](/C)[S-],0.96 ± 0.03
C=C(Cl)C1(C)SN1C,0.98 ± 0.03
C=C(Cl)[C-](C)/[S+]=N\C,1.51 ± 0.03